Computed reactions and their energies (electronic energies, gas phase; products apart, ions in contact; closed-shell steps only; from a machine-learned potential, ±0.03 eV)

# C#CCC([O-])(CBr)OC

| product | reaction energy (eV) |
|---|---|
| C#CCC1(OC)CO1.[Br-] | -0.41 |
| COC1(CBr)C[C-]=CO1 | +0.55 |
| [CH-]=C=CC(O)(CBr)OC | +0.59 |
| C#CCC(O)([CH-]Br)OC | +1.11 |
| C#CCC(=C)O.C=O.[Br-] | -0.78 |

# C[SiH2]/C(C)=C/C(C)S

| product | reaction energy (eV) |
|---|---|
| C[SiH2][C@@H](C)[C@H]1S[C@H]1C | -0.11 |
| C.C=C(/C=C/S)[SiH2]C | +0.78 |
| C[SiH2]/C(C)=C/CCS | +0.04 |